Calculated reactions, lowest barriers found (gas phase, electronic energies; from a machine-learned potential, ±0.9 kcal/mol)

{
 "reactant": "C=CCC([O-])C(=O)Cc1cccs1",
 "reactions_kcal_mol": [
  {
   "product": "C=[C-]CC(O)C(=O)Cc1cccs1",
   "barrier": 24.1,
   "reaction_energy": 23.2,
   "type": "[1,4] hydrogen shift"
  },
  {
   "product": "[CH2-]/C=C\\C(O)C(=O)Cc1cccs1",
   "barrier": 33.9,
   "reaction_energy": 7.5,
   "type": "[1,3] hydrogen shift"
  }
 ]
}